Calculated relative energies of isomers, kcal/mol (gas phase, electronic energies; best shapes found; ±0.8 kcal/mol)

CC(C)(C)COC(=O)/C=C\F < CC(C)(CO)CC(=O)/C=C\F < CC(C)(C)COC1=CC(F)O1 < CC(C)(C)COC(O)=C=CF
0.0, 12.6, 33.0, 40.0

CC(=N)/C(=C/C#N)CCl < CC(=N)[C@@]1(Cl)C[C@@H]1C#N < C=C(N)[C@@]1(Cl)C[C@@H]1C#N
0.0, 9.6, 13.7